Lowest calculated barriers found (electronic energies, gas phase; products apart; machine-learned potential)

**CNCC(F)N=O**
1. C=NC.O/N=C/F; ΔE 30 ± 2 kJ/mol   Ea = 128 ± 2 kJ/mol
2. C/N=C/C(F)NO; ΔE -54 ± 2 kJ/mol   Ea = 170 ± 2 kJ/mol
3. C/[NH+]=C/C(F)N[O-]; ΔE 96 ± 9 kJ/mol   Ea = 172 ± 2 kJ/mol  ([1,3] hydrogen shift)
4. CNC/C(F)=N\O; ΔE -69 ± 2 kJ/mol   Ea = 273 ± 2 kJ/mol  ([1,3] hydrogen shift)
5. CN/C=C/N=O.F; ΔE -11 ± 2 kJ/mol   Ea = 289 ± 2 kJ/mol  (loss of hydrogen fluoride)

**O=CC1(CF)NO1**
1. O=CNC(=O)CF; ΔE -313 ± 2 kJ/mol   Ea = 160 ± 9 kJ/mol